Lowest calculated barriers found (gas phase, electronic energies; products apart; closed-shell steps only; machine-learned potential)

Reactant: O=C/C([SiH3])=C\OOCF
Product: O=CC([SiH3])C=O.O=CF
Reaction energy: -63 ± 1 kcal/mol
Barrier: 15 ± 1 kcal/mol

Reactant: O=C/C([SiH3])=C\OOCF
Product: O=CC([SiH3])(C=O)OCF
Reaction energy: -54 ± 1 kcal/mol
Barrier: 17 ± 2 kcal/mol

Reactant: O=C/C([SiH3])=C\OOCF
Product: O=C=C([SiH3])C=O.OCF
Reaction energy: -57 ± 1 kcal/mol
Barrier: 34 ± 2 kcal/mol

Reactant: CCC1=C[C@@H]2C[C@@]1(C)O2
Product: CCC1=C(C)C[C@@H]2O[C@H]12
Reaction energy: -19 ± 1 kcal/mol
Barrier: 32 ± 2 kcal/mol

Reactant: CCC1=C[C@@H]2C[C@@]1(C)O2
Product: CCC1=C(C)O[C@H]2C[C@@H]12
Reaction energy: -18 ± 1 kcal/mol
Barrier: 35 ± 1 kcal/mol

Reactant: CCC1=C[C@@H]2C[C@@]1(C)O2
Product: C=C(C)/C(=C\C=O)CC
Reaction energy: -24 ± 1 kcal/mol
Barrier: 41 ± 2 kcal/mol

Reactant: CCC1=C[C@@H]2C[C@@]1(C)O2
Product: C=C/C=C(/CC)C(C)=O
Reaction energy: -28 ± 1 kcal/mol
Barrier: 42 ± 2 kcal/mol

Reactant: C=C1OC1SC#CC(=O)F
Product: C=C(C=O)SC#CC(=O)F
Reaction energy: -30 ± 1 kcal/mol
Barrier: 46 ± 1 kcal/mol

Reactant: C=C(C)/N=C/C(C)C
Product: CC1=NC(C(C)C)C1
Reaction energy: 2 ± 1 kcal/mol
Barrier: 38 ± 1 kcal/mol

Reactant: C=C(C)/N=C/C(C)C
Product: CC(C)=CN=C(C)C
Reaction energy: -4 ± 1 kcal/mol
Barrier: 60 ± 1 kcal/mol

Reactant: C=C(C)/N=C/C(C)C
Product: CC(C)=N[C@@H]1C[C@@H]1C
Reaction energy: 8 ± 1 kcal/mol
Barrier: 63 ± 1 kcal/mol

Reactant: C=C(C)/N=C/C(C)C
Product: CC(C)=N[C@@H]1C[C@H]1C
Reaction energy: 7 ± 1 kcal/mol
Barrier: 63 ± 1 kcal/mol

Reactant: C=C(C)/N=C/C(C)C
Product: C.C=C=NC=C(C)C
Reaction energy: 26 ± 1 kcal/mol
Barrier: 109 ± 1 kcal/mol

Reactant: C=C(C)C(=O)[C@@H](C)[C@H](C)CC
Product: C[C@H]1[C@H](C)C(=O)C(C)(C)[C@@H]1C
Reaction energy: -21 ± 1 kcal/mol
Barrier: 65 ± 2 kcal/mol

Reactant: O=C(O[SiH3])C(Cl)CCO
Product: O[C@@]1(O[SiH3])OCC[C@H]1Cl
Reaction energy: 3 ± 1 kcal/mol
Barrier: 41 ± 1 kcal/mol

Reactant: O=C(O[SiH3])C(Cl)CCO
Product: O=C1OCCC1Cl.O[SiH3]
Reaction energy: 7 ± 1 kcal/mol
Barrier: 47 ± 1 kcal/mol

Reactant: O=C(O[SiH3])C(Cl)CCO
Product: C=CC(Cl)C(=O)O[SiH3].O
Reaction energy: 14 ± 1 kcal/mol
Barrier: 64 ± 1 kcal/mol

Reactant: O=C(O[SiH3])C(Cl)CCO
Product: Cl.O=C(/C=C/CO)O[SiH3]
Reaction energy: 15 ± 1 kcal/mol
Barrier: 64 ± 1 kcal/mol

Reactant: O=C(O[SiH3])C(Cl)CCO
Product: O=C=C(Cl)CCO.O[SiH3]
Reaction energy: 42 ± 1 kcal/mol
Barrier: 72 ± 1 kcal/mol

Reactant: O=C(O[SiH3])C(Cl)CCO
Product: OCC/C(Cl)=C(\O)O[SiH3]
Reaction energy: 20 ± 1 kcal/mol
Barrier: 76 ± 1 kcal/mol

Reactant: O=C(O[SiH3])C(Cl)CCO
Product: O=C(O[SiH3])C(CO)CCl
Reaction energy: -2 ± 1 kcal/mol
Barrier: 78 ± 1 kcal/mol

Reactant: O=C(O[SiH3])C(Cl)CCO
Product: C=O.CC(Cl)C(=O)O[SiH3]
Reaction energy: 19 ± 1 kcal/mol
Barrier: 96 ± 1 kcal/mol

Reactant: C=C[C@@H]1CO[C@H](C)C1
Product: C=CCC(C=C)CO
Reaction energy: 12 ± 1 kcal/mol
Barrier: 67 ± 1 kcal/mol

Reactant: C=C[C@@H]1CO[C@H](C)C1
Product: C=CC(/C=C/C)CO
Reaction energy: 11 ± 1 kcal/mol
Barrier: 83 ± 1 kcal/mol

Reactant: C=C[C@@H]1CO[C@H](C)C1
Product: C=CC(=C)CC(C)O
Reaction energy: 5 ± 1 kcal/mol
Barrier: 87 ± 1 kcal/mol

Reactant: C=C[C@@H]1CO[C@H](C)C1
Product: C=CC(C=O)CCC
Reaction energy: 1 ± 1 kcal/mol
Barrier: 90 ± 2 kcal/mol

Reactant: O=N[SiH]1CCCC1
Product: C1CC[Si]2(C1)NO2
Reaction energy: -34 ± 2 kcal/mol
Barrier: 38 ± 2 kcal/mol

Reactant: O=N[SiH]1CCCC1
Product: ON=[Si]1CCCC1
Reaction energy: 2 ± 2 kcal/mol
Barrier: 58 ± 2 kcal/mol